Loss of ammonia, calculated reaction energy (gas phase, electronic energies; products apart; closed-shell steps only; ±3 kJ/mol)

reaction energy in kJ/mol
N[C@H]1COC[C@@H]1C(F)=S → FC(=S)C1C=COC1.N: +53
CN[C@H]1N(C)[C@@]1(N)O → CNC1C(=O)N1C.N: +58
NC(N)(C=O)C[SiH3] → N.N/C(C=O)=C\[SiH3]: +31
CC[C@H]1[C@@H](O)[C@H](N)N[C@H]1C → CC[C@H]1[C@@H](O)C=N[C@H]1C.N: +50
C=N[C@]1(Cl)[C@@H](C)NCCN1N → C=N[C@@]1(Cl)N=CCN[C@@H]1C.N: -29
NC1(N)CC=CC1=O → N.N=C1CC=CC1=O: +57